Loss of water, calculated barrier and reaction energy (electronic energies, gas phase; products apart; closed-shell steps only)

barrier, reaction energy in eV
C[C@@](F)(S)[C@H](N)O>>CC(F)(S)C=N.O  2.70 ± 0.02  0.75 ± 0.02
CC(CCN)/C([SiH3])=C(\O)P>>CC(CCN)C([SiH3])=C=P.O  2.68 ± 0.03  0.70 ± 0.03
CB[C@@H](C)[C@H](C)O>>CB/C(C)=C/C.O  2.25 ± 0.02  0.34 ± 0.02
CC[C@@H](F)N(O)[C@]1(C)CN1>>CC/C(F)=N\C1(C)CN1.O  2.99 ± 0.03  -1.13 ± 0.03
CC[C@@H](NO)O[C@@H](O)Cl>>CCC(=N)OC(O)Cl.O  2.80 ± 0.03  -1.43 ± 0.03
CC1=C([SiH3])C1(C)O>>C=C1C(C)=C1[SiH3].O  2.62 ± 0.02  0.90 ± 0.02
CC[C@@](C)([SiH3])[C@@H](C)O>>C=CC(C)([SiH3])CC.O  2.96 ± 0.02  0.57 ± 0.02
CC1=NSN(O)C1>>Cc1cnsn1.O  1.55 ± 0.02  -2.16 ± 0.02
CC[C@@H]([C@H](C)Br)[C@@H](N)O>>CC[C@H](C=N)[C@H](C)Br.O  2.34 ± 0.03  0.49 ± 0.03
C=C(C)C(CO)CCN>>C=C(C)C(=C)CCN.O  3.04 ± 0.03  0.38 ± 0.03
CC[C@@H]1N(O)[C@@]1(C)F>>CCC1=NC1(C)F.O  2.79 ± 0.02  -0.91 ± 0.02
C/C=C(/O)C(C)=N>>CC#CC(C)=N.O  3.60 ± 0.02  1.21 ± 0.02
COC[C@@](C)(S)[C@@H](O)S>>COCC(C)(S)C=S.O  1.51 ± 0.03  0.58 ± 0.03
O=C1CC=CC1(O)O>>O.O=C1C=CC=C1O  2.54 ± 0.01  0.67 ± 0.01
CC(O)(S)CC1CC1>>CC(=S)CC1CC1.O  1.78 ± 0.02  0.54 ± 0.02